Calculated barriers (electronic energies, gas phase; relative to separate molecules; closed-shell steps only; machine-learned potential)

reactant: C/C(BOC=N)=[C:2](\[CH2:1]C)[OH:3]
product: CC(BOC=N)=[C:2]=[O:3].C[CH3:1]
bonds: broken C1–C2, O3–H4; formed C1–H4
barrier: 91.9 ± 0.7 kcal/mol

reactant: C(/N=[CH2:2])=[C:3]1\CO1.S[CH2:1]N1COC1
product: S[C@@H:1](N1COC1)[CH2:2]/N=C\[C@@H:3]1CO1
bonds: broken C1–H4; formed C1–C2, H4–C3
barrier: 43.5 ± 2.2 kcal/mol

reactant: CC/[CH:1]=C/[N+](=O)[O-:2].[CH:3]#[N:4]
product: CC[CH:1]1C=[N+]([O-])[O:2][CH:3]=[N:4]1
bonds: formed C1–N4, O2–C3
barrier: 30.2 ± 0.6 kcal/mol

reactant: CC/[CH:1]=C/[N+]([O-])=[O:2].N#[CH:3]
product: CC[CH:1](/C=[N+](\[O-])[OH:2])[C:3]#N
bonds: broken C3–H4; formed C1–C3, O2–H4
barrier: 59.8 ± 0.7 kcal/mol

reactant: CC/C=[CH:1]/[N+:2](=O)[O-].[CH:3]#[N:4]
product: CC/C=[CH:1]\[N+:4]#[C-:3].O=[NH+:2][O-]
bonds: broken C1–N2, C3–H5; formed C1–N4, N2–H5
barrier: 77.8 ± 2.1 kcal/mol